Loss of methylamine, calculated (electronic energies, gas phase; products apart; closed-shell steps only; ±0.6 kcal/mol)

(barrier, reaction energy; kcal/mol)
C=CCN(C)NC → C=C/C=N\C.CN: 66.0, -8.0
CNCC1=CCN1 → C=C1C=CN1.CN: 69.2, 18.8
C=C(CC)C(C)NC → C=CC(=C)CC.CN: 69.9, 17.2
CNC(=N)OC(C)(C)N → CC1(C)NC(=N)O1.CN: 70.9, 27.6
CNN(C)C(C)(C)C#N → C=NC(C)(C)C#N.CN: 73.0, -3.6
CC[C@H]1O[C@]1(C)NC → C=C1OC1CC.CN: 73.9, 32.6
C#C/C(C)=C(\CC)C(=N)CN → C#CC(=C)C(=C=N)CC.CN: 77.8, 34.3
C=CCC(C)(N)CN → C=CCC(C)=N.CN: 105.7, 18.9